Computed reactions and their energies (gas phase, no zero-point energy; products apart; closed-shell steps only; machine-learned potential, ±2 kJ/mol)

**OCC(Br)C1CC1**
- Br.O/C=C/C1CC1: energy change +86 kJ/mol  (loss of hydrogen bromide)
- Br.O/C=C\C1CC1: energy change +79 kJ/mol  (loss of hydrogen bromide)
- Br.OCC=C1CC1: energy change +142 kJ/mol  (loss of hydrogen bromide)
- C=C(C)C(Br)CO: energy change -31 kJ/mol
- C=C(Br)C1CC1.O: energy change +60 kJ/mol  (loss of water)
- CC/C=C(/Br)CO: energy change -13 kJ/mol
- BrCC1CC1.C=O: energy change +93 kJ/mol  (loss of formaldehyde)
- OC(Br)CC1CC1: energy change -7 kJ/mol

---

**CSC(Br)CO**
- C=C(Br)SC.O: energy change +57 kJ/mol  (loss of water)
- CBr.OCC=S: energy change +91 kJ/mol  (loss of bromomethane)
- CSCC(O)Br: energy change -11 kJ/mol
- CSC(Br)C=O.[H][H]: energy change +120 kJ/mol  (loss of hydrogen)
- C=O.CSCBr: energy change +89 kJ/mol  (loss of formaldehyde)

---

**OCC(Br)CO**
- Br.O/C=C\CO: energy change +72 kJ/mol  (loss of hydrogen bromide)
- Br.O=CCCO: energy change +40 kJ/mol  (loss of hydrogen bromide)
- Br.OCC1CO1: energy change +136 kJ/mol  (loss of hydrogen bromide)
- C=C(Br)CO.O: energy change +62 kJ/mol  (loss of water)
- O=CC(Br)CO.[H][H]: energy change +110 kJ/mol  (loss of hydrogen)
- CC1(Br)CO1.O: energy change +94 kJ/mol  (loss of water)
- C=O.OCCBr: energy change +88 kJ/mol  (loss of formaldehyde)
- O/C=C(\Br)CO.[H][H]: energy change +138 kJ/mol  (loss of hydrogen)
- OCCC(O)Br: energy change -14 kJ/mol

---

**OCC(Br)OC(F)(F)F**
- Br.O/C=C/OC(F)(F)F: energy change +87 kJ/mol  (loss of hydrogen bromide)
- OC(CBr)OC(F)(F)F: energy change -31 kJ/mol
- O/C=C\Br.OC(F)(F)F: energy change +40 kJ/mol
- F.FC1(F)OCC(Br)O1: energy change +11 kJ/mol  (loss of hydrogen fluoride)
- C=C(Br)OC(F)(F)F.O: energy change +74 kJ/mol  (loss of water)
- FC(F)(F)Br.O=CCO: energy change +93 kJ/mol
- C=O.FC(F)(F)OCBr: energy change +97 kJ/mol  (loss of formaldehyde)

---

**OCC(Br)C1CCC1**
- Br.O/C=C/C1CCC1: energy change +85 kJ/mol  (loss of hydrogen bromide)
- Br.OCC=C1CCC1: energy change +103 kJ/mol  (loss of hydrogen bromide)
- C=C.C=CC(Br)CO: energy change +101 kJ/mol  (retro-[2+2] cycloaddition)
- C[C@H]1CCOC[C@H]1Br: energy change -63 kJ/mol
- BrCC1CCC1.C=O: energy change +92 kJ/mol  (loss of formaldehyde)

---

**Nc1ccc(C(Br)CO)cc1**
- C=O.NC1=CC/C(=C/Br)C=C1: energy change +224 kJ/mol  (loss of formaldehyde)
- C=O.NC1=CC/C(=C\Br)C=C1: energy change +218 kJ/mol  (loss of formaldehyde)
- C=C(Br)c1ccc(N)cc1.O: energy change +54 kJ/mol  (loss of water)
- NC1=C[C@H]2OC[C@H](Br)[C@@H]2C=C1: energy change +135 kJ/mol
- N=C1C=CC(C(Br)CO)=CC1: energy change +117 kJ/mol  (hydrogen shift)
- OC[C@H](Br)C1=C[C@H]2N[C@H]2C=C1: energy change +185 kJ/mol
- C=O.Nc1ccc(CBr)cc1: energy change +90 kJ/mol  (loss of formaldehyde)
- NC1C=CC(=C(Br)CO)C=C1: energy change +153 kJ/mol  ([1,5] hydrogen shift)